Easiest reactions found, calculated (gas phase, no zero-point energy; products apart; closed-shell steps only; from a machine-learned potential)

reactant: CO/C=C(\O)C(C)CS
product: CO[C@H]1SC[C@H](C)[C@@H]1O
barrier: 55.6 ± 2.1 kcal/mol
reaction energy: -14.7 ± 0.6 kcal/mol

reactant: CO/C=C(\O)C(C)CS
product: C=S.CC/C(O)=C/OC
barrier: 78.2 ± 0.6 kcal/mol
reaction energy: 27.8 ± 0.6 kcal/mol

reactant: CO/C=C(\O)C(C)CS
product: CCCS.COC=C=O
barrier: 101.1 ± 0.6 kcal/mol
reaction energy: 32.9 ± 0.6 kcal/mol